Computed reactions, easiest found (gas phase, no zero-point energy; reactants and products apart; closed-shell steps only)

reaction, barrier, reaction energy (kcal/mol)
BrP1CCNC1.NOCC=C=S>>NOCC[C]SN1CCP(Br)C1  62.5 ± 0.8  22.6 ± 0.8
CC(N)/N=C1\CC1=S=O.F>>CC=N.F.N=C1CC1=S=O  24.0 ± 0.7  18.4 ± 0.7
CC(N)/N=C1\CC1=S=O.F>>CC(N)NC1=C(F)S(=O)C1  41.6 ± 0.7  -30.4 ± 0.7
NN/C(C[O-])=N/[S+]=O>>NN/C(C=O)=N/SO  10.1 ± 2.1  -44.6 ± 2.1
Cl[C@@H]1[C@H]2C[C@@H]1OS2>>Cl[C@H]1OS[C@@H]2C[C@H]12  52.9 ± 0.6  -9.5 ± 0.5
Cl[C@@H]1[C@H]2C[C@@H]1OS2>>C[C@@H]1OS[C][C@H]1Cl  63.3 ± 0.5  13.3 ± 0.5
CC=C=C(CC)PN>>CCC#CCC.N=P  42.7 ± 0.6  34.6 ± 0.6
CC=C=C(CC)PN>>C.C#C/C(CC)=P/N  84.9 ± 0.6  17.0 ± 0.6
C#CCOC(O)=S>>C#CCOC(=O)S  30.4 ± 0.5  -5.4 ± 0.5
C#CCOC(O)=S>>C=C=CSC(=O)O  32.9 ± 0.5  -18.1 ± 0.5
C#CCOC(O)=S>>C#CCO.O=C=S  43.1 ± 0.5  -6.3 ± 0.5
C#CCOC(O)=S>>C=C1COC(=S)O1  60.8 ± 0.5  -22.6 ± 0.5
CCC=N/[N]=[Mg](/[CH3])[Cl]>>CC/C=[NH+]\[N]1[CH2][Mg-]1[Cl]  74.2 ± 2.1  12.9 ± 0.6
C=CC1OCC(S)=C1C>>C=C[C@H]1OCC(=S)[C@H]1C  49.0 ± 0.6  0.0 ± 0.6
C=CC1OCC(S)=C1C>>C[C@@]12[C@H]3C[C@]1(S)CO[C@H]32  64.2 ± 0.6  14.8 ± 0.6
C=CC1OCC(S)=C1C>>C=CC(OC)C(C)=C=S  71.3 ± 0.6  23.3 ± 0.6
O=CC1(Br)C=CC1>>C=C/C=C(/Br)C=O  25.5 ± 0.5  -9.8 ± 0.5
O=CC1(Br)C=CC1>>Br.O=CC1=CC=C1  60.9 ± 2.1  50.4 ± 0.6
O=CC1(Br)C=CC1>>O[C@H]1[C@H]2C=C[C@@]12Br  62.0 ± 0.5  29.9 ± 0.5
O=CC1(Br)C=CC1>>Br[C@]12C[C@@H]3O[C@H]1[C@@H]32  67.6 ± 0.5  35.3 ± 0.5
O=CC1(Br)C=CC1>>BrC1=COC=CC1  71.9 ± 0.6  -14.4 ± 0.5
C=C1SC=NC1(CC)CO>>C=O.CCc1ncsc1C  35.1 ± 0.7  4.6 ± 0.7
C=C1SC=NC1(CC)CO>>C=C.Cc1scnc1CO  52.9 ± 0.7  12.3 ± 0.7
C=C1SC=NC1(CC)CO>>C=C1SCN=C1CC.C=O  53.8 ± 0.8  20.0 ± 0.7
C=C1SC=NC1(CC)CO>>C=C(S)C1(CC)COC=N1  57.6 ± 0.7  6.0 ± 0.7
C=C1SC=NC1(CC)CO>>C=C.C=C1SCN=C1CO  62.5 ± 0.7  27.4 ± 0.7
C=C1SC=NC1(CC)CO>>[C-]#[N+]C(CC)(CO)C(=C)S  64.2 ± 0.7  29.0 ± 0.7
C=C1SC=NC1(CC)CO>>C=C1SC=NC1CC.C=O  92.8 ± 0.7  23.5 ± 0.7
CN(S)OP>>C[N+]#[SH]=[PH2][O-]  14.5 ± 0.3  -9.5 ± 0.3
CN(S)OP>>CN=S.OP  39.4 ± 0.3  -6.5 ± 2.0
CN(S)OP>>CN=O.PS  45.9 ± 0.4  9.0 ± 0.3
C=C(CC)C1C=CC1>>C=C/C=C/C(=C)CC  29.0 ± 0.3  -15.8 ± 0.3
C=C(CC)C1C=CC1>>C=C/C=C\C(=C)CC  37.3 ± 0.4  -11.5 ± 0.3
C=C(CC)C1C=CC1>>CC[C@H]1C[C@@H]2C=C[C@H]12  71.8 ± 0.4  5.8 ± 0.3
C=C(CC)C1C=CC1>>C=C1[C@@H]2C[C@@H](C2)[C@H]1C  103.5 ± 0.3  -13.9 ± 0.3